Loss of ammonia, calculated (gas phase, no zero-point energy; products apart; closed-shell steps only; machine-learned potential)

reaction energy, barrier in kcal/mol
- N#CC(N)(CCCl)c1ccc(N)cc1 → N.N#C/C(=C\CCl)c1ccc(N)cc1: 10.7 ± 1.0, 68.7 ± 1.0
- N#CC(N)CC(N)=O → N.N#CC1CC(=O)N1: 25.8 ± 0.6, 66.7 ± 0.6
- BNCC(N)NO → BNC/C=N/O.N: 6.4 ± 0.5, 54.6 ± 0.5
- CCC(N)(C#N)CC(N)=O → CCC(N)(C#N)C=C=O.N: 41.0 ± 0.7, 78.4 ± 0.7
- N#CC(N)CCF → N.N#C/C=C\CF: 16.1 ± 0.5, 71.0 ± 0.5
- COCC(C)(N)C#N → C=C(C#N)COC.N: 17.6 ± 0.6, 75.5 ± 0.6